Computed reactions, easiest found (gas phase, electronic energies; reactants and products apart)

C=P.Cl[SiH2]c1ccco1
* Cl[SiH2][C@]12C=C[C@H](O1)PC2, ΔE = -16.7 ± 0.6 kcal/mol   Ea = 8.8 ± 0.7 kcal/mol  ([4+2] cycloaddition)
* PC[SiH](Cl)c1ccco1, ΔE = -37.4 ± 0.6 kcal/mol   Ea = 32.3 ± 0.6 kcal/mol  (addition)
* C=PC1CC=C([SiH2]Cl)O1, ΔE = -6.7 ± 0.6 kcal/mol   Ea = 34.1 ± 0.6 kcal/mol  (addition)
* C=P[C@H]1C=C[C@H]([SiH2]Cl)O1, ΔE = -0.6 ± 0.6 kcal/mol   Ea = 38.8 ± 0.7 kcal/mol  (addition)


C=P.CC(=O)[SiH2]Cl
* C=C(OPC)[SiH2]Cl, ΔE = -28.3 ± 0.5 kcal/mol   Ea = 21.9 ± 0.5 kcal/mol  (addition)
* CPO/C(C)=[SiH]/Cl, ΔE = -2.7 ± 0.5 kcal/mol   Ea = 27.9 ± 0.5 kcal/mol  (addition)
* CC(=O)[SiH2]CPCl, ΔE = -16.3 ± 0.5 kcal/mol   Ea = 30.3 ± 0.5 kcal/mol
* CC(=O)[SiH](Cl)CP, ΔE = -37.4 ± 0.5 kcal/mol   Ea = 31.5 ± 0.5 kcal/mol  (addition)
* C=PC(C)(O)[SiH2]Cl, ΔE = -16.0 ± 0.5 kcal/mol   Ea = 31.6 ± 0.5 kcal/mol  (addition)
* C=C(OCP)[SiH2]Cl, ΔE = -8.2 ± 0.5 kcal/mol   Ea = 32.6 ± 0.5 kcal/mol  (addition)


C#C[SiH2]Cl.C=P
* CPC=C=[SiH]Cl, ΔE = -7.9 ± 0.4 kcal/mol   Ea = 22.0 ± 0.4 kcal/mol  (addition)
* C#C[SiH](Cl)CP, ΔE = -37.1 ± 0.4 kcal/mol   Ea = 27.6 ± 0.4 kcal/mol  (addition)
* C=PC(=C)[SiH2]Cl, ΔE = -38.1 ± 0.4 kcal/mol   Ea = 32.7 ± 0.4 kcal/mol  (addition)
* Cl[SiH2]C12C=[PH]1C2, ΔE = 16.1 ± 0.4 kcal/mol   Ea = 43.1 ± 0.4 kcal/mol


C=P.CN(C)[SiH2]Cl
* CN(C)CP[SiH2]Cl, ΔE = -9.7 ± 0.5 kcal/mol   Ea = 24.5 ± 0.5 kcal/mol
* CN(C)[SiH](Cl)CP, ΔE = -36.3 ± 0.5 kcal/mol   Ea = 33.1 ± 0.5 kcal/mol  (addition)
* CN(C)[SiH2]CPCl, ΔE = -12.6 ± 0.5 kcal/mol   Ea = 34.7 ± 0.5 kcal/mol
* CPCN(C)[SiH2]Cl, ΔE = -27.4 ± 0.5 kcal/mol   Ea = 39.7 ± 2.1 kcal/mol  (addition)
* C=PCl.CN(C)[SiH3], ΔE = 20.1 ± 0.5 kcal/mol   Ea = 48.2 ± 0.5 kcal/mol
* C=P[SiH2]N(C)C.Cl, ΔE = 23.3 ± 0.5 kcal/mol   Ea = 53.3 ± 0.5 kcal/mol
* CP[SiH](Cl)N(C)C, ΔE = -39.7 ± 0.5 kcal/mol   Ea = 56.2 ± 0.5 kcal/mol  (addition)


C=P.CS(=O)[SiH2]Cl
* CS(=O)[SiH2]CPCl, ΔE = -18.0 ± 0.5 kcal/mol   Ea = 26.1 ± 0.5 kcal/mol
* C=PO[SiH2]Cl.CS, ΔE = -65.5 ± 0.5 kcal/mol   Ea = 30.3 ± 0.5 kcal/mol
* C=S.CPO[SiH2]Cl, ΔE = -59.5 ± 0.5 kcal/mol   Ea = 33.5 ± 0.5 kcal/mol
* C=S.PCO[SiH2]Cl, ΔE = -34.0 ± 0.5 kcal/mol   Ea = 44.7 ± 0.5 kcal/mol


C=P.S[SiH2]Cl
* S[SiH2]CPCl, ΔE = -15.9 ± 0.3 kcal/mol   Ea = 27.9 ± 0.4 kcal/mol
* CPS[SiH2]Cl, ΔE = -40.0 ± 0.3 kcal/mol   Ea = 27.9 ± 0.4 kcal/mol  (addition)
* PC[SiH](S)Cl, ΔE = -37.0 ± 0.4 kcal/mol   Ea = 31.4 ± 0.4 kcal/mol  (addition)